Calculated start, saddle point and product (gas phase, electronic energies; ±0.5 kcal/mol)

CC(C)C1(S)CO1 → CC(C)C(=S)CO

Start (Å)
C 0.9 1.2 -0.9
C -0.1 0.0 -0.7
C 0.4 -1.3 -1.3
C -0.3 -0.1 0.8
S 1.2 -0.5 1.8
C -1.5 0.5 1.5
O -1.5 -0.9 1.2
H 1.9 0.9 -0.6
H 0.6 2.1 -0.4
H 0.9 1.4 -2.0
H -1.1 0.3 -1.1
H 0.5 -1.1 -2.4
H 1.4 -1.6 -0.9
H -0.3 -2.1 -1.1
H 0.5 -0.7 2.9
H -1.4 0.7 2.5
H -2.1 1.1 0.9

Saddle point (Å), 34 kcal/mol above the start
C 0.8 1.2 -1.0
C -0.1 0.1 -0.6
C 0.4 -1.2 -1.2
C -0.1 0.0 0.9
S 1.2 -0.5 1.9
C -1.3 0.5 1.6
O -1.3 -0.9 1.5
H 1.8 1.1 -0.7
H 0.4 2.2 -0.6
H 0.9 1.3 -2.1
H -1.1 0.2 -1.0
H 0.5 -1.2 -2.3
H 1.5 -1.4 -0.9
H -0.2 -2.1 -0.9
H -0.3 -1.2 2.2
H -1.2 0.9 2.6
H -2.1 1.0 1.0

Product (Å), -12 kcal/mol from the start
C 0.7 1.3 -1.2
C 0.1 0.1 -0.6
C 0.7 -1.2 -1.1
C 0.2 0.2 0.9
S 1.6 0.2 1.7
C -1.2 0.3 1.7
O -2.0 -0.8 1.3
H 1.8 1.3 -1.0
H 0.3 2.2 -0.9
H 0.6 1.2 -2.3
H -1.0 0.0 -0.8
H 0.6 -1.3 -2.1
H 1.7 -1.3 -0.8
H 0.2 -2.1 -0.6
H -1.7 -1.6 1.7
H -1.0 0.4 2.7
H -1.6 1.2 1.3

Changing bonds at start, saddle and product (Å; atoms numbered as listed): C4–O7 1.42, 1.61, 2.42; S5–H15 1.34, 1.67, 3.69; O7–H15 2.67, 1.24, 0.96